Isomers by computed energy, kcal/mol (gas phase, electronic energies; best shapes found; machine-learned potential, ±0.4 kcal/mol)

C/C(C=N)=C\F < CC1=CNC1F < CC1(CF)C=N1
0.0, 17.8, 27.1